[R]C(C=C)SC=C: computed barriers against R (gas phase, no zero-point energy; products apart; lowest routes found; ±3 kJ/mol)

R = ethyl: C=CSC(C=C)CC → C/C=C/CC.C=C=S

R,barrier relative to R = H / kJ/mol,reaction energy / kJ/mol
dimethylamino,-48,+70
2-furyl,-27,+62
isopropenyl,-27,+64
4-methylphenyl,-21,+73
methoxy,-20,+73
4-chlorophenyl,-20,+71
phenyl,-20,+72
4-pyridyl,-19,+70
4-(trifluoromethyl)phenyl,-17,+70
ethynyl,-16,+65
dihydroxyboryl,-14,+85
carboxy,-14,+63
acetyl,-13,+69
formyl,-13,+63
mercapto,-13,+75
carbamoyl,-12,+70
methylthio,-12,+77
acetoxy,-10,+78
methyl,-9,+84
tert-butyl,-9,+83
oxiranyl,-9,+77
allyl,-9,+85
ethyl,-8,+86
isopropyl,-8,+83
2-oxopropyl,-8,+83
trifluoromethoxy,-8,+75
dimethylphosphino,-6,+80
trimethylsilyl,-5,+89
aminomethyl,-5,+86
cyclobutyl,-4,+88
trifluoromethyl,-4,+71
chloro,-3,+78
fluoromethyl,-1,+81
cyanomethyl,-1,+80
methoxymethyl,0,+84
H,0,+87
difluoromethyl,0,+76
fluoro,+1,+84
bromo,+1,+82
hydroxymethyl,+3,+90
(R = H: 194 kJ/mol)